Lowest calculated barriers found (gas phase, no zero-point energy; products apart; closed-shell steps only; ±0.7 kcal/mol)

**C[C@H]1COS[C@](N)(O)[C@@H]1C**
1. C[C@@H](COS)[C@@H](C)C(N)=O; ΔE = -7 kcal/mol   activation energy 37 kcal/mol
2. C[C@H]1CO[C@](N)(SO)[C@@H]1C; ΔE = -1 kcal/mol   activation energy 40 kcal/mol
3. C[C@H]1COSC(=O)[C@@H]1C.N; ΔE = 3 kcal/mol   activation energy 42 kcal/mol
4. C[C@H]1COSC(=N)[C@@H]1C.O; ΔE = 11 kcal/mol   activation energy 52 kcal/mol
5. CCC(C)COSC(N)=O; ΔE = -8 kcal/mol   activation energy 83 kcal/mol
6. CCC(C)COSC(=N)O; ΔE = 5 kcal/mol   activation energy 97 kcal/mol

**N=C1C=C(Cl)CC(CS)C1**
1. N=C1C[C@H]2CS[C@@](Cl)(C1)C2; ΔE = -11 kcal/mol   activation energy 56 kcal/mol
2. C=C1CC(=N)C=C(Cl)C1.S; ΔE = 20 kcal/mol   activation energy 76 kcal/mol
3. C=S.N=C1C=C(Cl)CCC1; ΔE = 28 kcal/mol   activation energy 83 kcal/mol
4. Cl.N=C1C=C=CC(CS)C1; ΔE = 62 kcal/mol   activation energy 91 kcal/mol
5. C=C(Cl)CC(CS)CC#N; ΔE = 6 kcal/mol   activation energy 105 kcal/mol
6. CC(/C=C(/Cl)C=C=N)CS; ΔE = 32 kcal/mol   activation energy 117 kcal/mol